Computed reactions and their energies (gas phase, electronic energies; reactants and products apart; closed-shell steps only; from a machine-learned potential)

From CC(=O)C(O)CC=O
- C=CO.CC(=O)C=O: ΔE 28.7 ± 0.3 kcal/mol
- C[C@]1(O)OC=C[C@H]1O: ΔE 3.4 ± 0.4 kcal/mol
- CC1=C(O)CC(O)O1: ΔE 7.0 ± 0.3 kcal/mol
- C=C1O[C@H](O)C[C@H]1O: ΔE 7.1 ± 0.3 kcal/mol
- CC(=O)[C@H]1C[C@H](O)O1: ΔE 14.1 ± 0.3 kcal/mol
- CC(=O)C(O)/C=C/O: ΔE 8.3 ± 0.3 kcal/mol  ([1,3] hydrogen shift)
- C=C(O)C(O)CC=O: ΔE 11.7 ± 0.3 kcal/mol  ([1,3] hydrogen shift)
- C/C(O)=C(\O)CC=O: ΔE 11.8 ± 0.3 kcal/mol  ([1,3] hydrogen shift)
- C/C(O)=C/O.C=C=O: ΔE 33.3 ± 0.3 kcal/mol  (loss of ketene)
- O=C1C[C@H](O)C[C@H]1O: ΔE -4.1 ± 0.3 kcal/mol
- CC(=O)C=O.CC=O: ΔE 19.4 ± 0.3 kcal/mol  (loss of acetaldehyde)
- CC=O.O=CCC=O: ΔE 24.0 ± 0.3 kcal/mol  (loss of acetaldehyde)

* * *

From COP1CO[SiH2]C1C
- C/C=P/CO[SiH2]OC: ΔE 4.9 ± 0.6 kcal/mol
- CC1[SiH2]OC=P1.CO: ΔE 30.2 ± 0.6 kcal/mol  (loss of methanol)
- C=CP(CO[SiH3])OC: ΔE 28.9 ± 0.6 kcal/mol
- COP(C=O)C(C)[SiH3]: ΔE 40.4 ± 0.6 kcal/mol

* * *

From B/C(C)=C1/NC1[SiH2]O
- B[C@]1(C)C(=N)[C@H]1[SiH2]O: ΔE -3.3 ± 0.6 kcal/mol  ([1,3] shift of a group)
- B=C(C)C(=N)C[SiH2]O: ΔE -6.4 ± 0.6 kcal/mol
- BC(C)=C=NC[SiH2]O: ΔE -17.0 ± 0.6 kcal/mol
- B/C(C)=C(/C=N)[SiH2]O: ΔE -19.9 ± 0.6 kcal/mol
- B/C(C)=C/N=C/[SiH2]O: ΔE -15.2 ± 0.6 kcal/mol

* * *

From O=C1COC(C=S)C(=O)O1
- O=C1CO/C(=C/S)C(=O)O1: ΔE -7.0 ± 0.7 kcal/mol  ([1,3] hydrogen shift)
- O=C=C(C=S)OCC(=O)O: ΔE 18.3 ± 0.7 kcal/mol
- O=C1COC(C=S)=C(O)O1: ΔE 0.5 ± 0.7 kcal/mol  ([1,3] hydrogen shift)
- O=CC(=O)OC(=O)/C=C/S: ΔE 0.1 ± 0.7 kcal/mol
- O=C1OC(O)=COC1C=S: ΔE 20.1 ± 0.7 kcal/mol  ([1,3] hydrogen shift)

* * *

From CC/C(C)=C(\C)SS
- C=C(CC)C(C)=S.S: ΔE 19.9 ± 0.6 kcal/mol  (loss of hydrogen sulfide)
- CCC(C)C1(C)SS1: ΔE -3.8 ± 0.6 kcal/mol
- C/C=C(/C)C(C)=S.S: ΔE 21.3 ± 0.6 kcal/mol  (loss of hydrogen sulfide)
- C.C=C(C)C(=C)SS: ΔE 20.0 ± 0.6 kcal/mol  (loss of methane)

* * *

From Cn1ccc(CN)c1F
- CC1C=C(CN)C(F)=N1: ΔE -3.3 ± 0.6 kcal/mol  ([1,5] shift of a group)
- CC1(F)N=CC=C1CN: ΔE 2.1 ± 0.6 kcal/mol  ([1,5] shift of a group)
- CN1CC=C2CNC21F: ΔE 37.0 ± 0.6 kcal/mol
- C=N.Cn1cccc1F: ΔE 22.4 ± 0.6 kcal/mol

* * *

From CN(C)CS(C)(=O)=O
- C=S(=O)(O)CN(C)C: ΔE 44.9 ± 0.6 kcal/mol  ([1,3] hydrogen shift)
- CN(C)C=S(C)(=O)O: ΔE 48.7 ± 0.6 kcal/mol  ([1,3] hydrogen shift)
- CN1CS(C)(=O)(O)C1: ΔE 57.7 ± 0.6 kcal/mol
- C=NC.C=S(C)(=O)O: ΔE 59.9 ± 0.6 kcal/mol
- C=O.CN(C)S(C)=O: ΔE 28.5 ± 0.6 kcal/mol  (loss of formaldehyde)

* * *

From CC=C=C=CS.COCOCN
- COCOC[NH2+]C(C)C#C[CH-]S: ΔE 28.2 ± 0.9 kcal/mol  (addition)